Loss of hydrogen bromide, calculated (gas phase, no zero-point energy; products apart; closed-shell steps only; machine-learned potential, ±0.6 kcal/mol)

(barrier, reaction energy; kcal/mol)
O=C(OCCBr)C1CC1 | Br.C=COC(=O)C1CC1 | 64 | 21
C=C(Cl)CC(Br)OC | Br.C=C(Cl)/C=C/OC | 38 | 18
SPCCCBr | Br.C=CCPS | 61 | 20
C[C@H](S)[C@H](Br)CO | Br.C/C(S)=C/CO | 60 | 20
C[C@H](Br)S[C@H](C)C=O | Br.C=CSC(C)C=O | 44 | 22
C[C@]12CN1[C@]2(Br)C=N | Br.CC12CN1C2=C=N | 53 | 41